Calculated reactions, lowest barriers found (electronic energies, gas phase; reactants and products apart; closed-shell steps only; machine-learned potential)

From CSPCN.O=C=C=C=S
  CSPCNC(=O)C=C=S   ΔE -26.8 ± 0.7 kcal/mol, barrier 34.4 ± 0.7 kcal/mol
  CSPCNC(=O)C#CS   ΔE -9.2 ± 0.7 kcal/mol, barrier 37.3 ± 0.7 kcal/mol
  CSP(CN)SC=C=C=O   ΔE -12.4 ± 0.7 kcal/mol, barrier 43.1 ± 0.7 kcal/mol


From C[C@@H]1CSC(=O)[C@]1(C)Br
  Br.C=C1C(=O)SCC1C   ΔE 21.6 ± 0.6 kcal/mol, barrier 51.1 ± 0.6 kcal/mol
  C[C@H]1C(=O)SC[C@@]1(C)Br   ΔE 0.1 ± 0.6 kcal/mol, barrier 60.9 ± 0.6 kcal/mol
  C[C@H](C=S)[C@@](C)(Br)C=O   ΔE 32.8 ± 0.6 kcal/mol, barrier 82.0 ± 0.7 kcal/mol
  C=C(C)C(C)(Br)C(=O)S   ΔE 23.9 ± 0.6 kcal/mol, barrier 84.2 ± 2.1 kcal/mol
  CC1=C(O)SCC1(C)Br   ΔE 15.5 ± 0.6 kcal/mol, barrier 103.8 ± 2.1 kcal/mol


From N#CC1=NCC1=O.NC1C=CON1
  N[C@@H]1NO[C@@H]2C(=O)CN=C=C=N[C@H]12   ΔE 16.6 ± 0.9 kcal/mol, barrier 56.5 ± 0.9 kcal/mol
  NC1C=C(N=C=C=NCC=O)ON1   ΔE 16.9 ± 0.9 kcal/mol, barrier 89.2 ± 0.9 kcal/mol


From CN[C@@]1(N(C)C)[C@H](C)CN1C
  C/N=C(\NC)N(C)C.C=CC   ΔE -0.1 ± 0.8 kcal/mol, barrier 66.1 ± 2.2 kcal/mol